Computed reactions, easiest found (gas phase, no zero-point energy; relative to separate molecules; products apart, ions in contact; closed-shell steps only)

{"reactant": "N/C(O)=C(/F)OP(=[NH2+])=C[O-]", "reactions_kcal_mol": [{"product": "N/P=C/OC(N)(O)C(=O)F", "barrier": 31, "reaction_energy": 1, "error": 1, "type": "[3,3] sigmatropic shift"}, {"product": "N/C(O)=C(\\[O-])F.[NH2+]=PC=O", "barrier": 32, "reaction_energy": 29, "error": 2, "type": "dissociation"}, {"product": "[NH2+]=P(=C[O-])O/C(F)=C(\\[NH3+])[O-]", "barrier": 39, "reaction_energy": 20, "error": 1, "type": "[1,3] hydrogen shift"}, {"product": "NC(O)C(=O)F.[NH+]#P=C[O-]", "barrier": 41, "reaction_energy": 23, "error": 1}, {"product": "N[C@@H](O)[C@@]1(F)OP(=[NH2+])=C1[O-]", "barrier": 47, "reaction_energy": -14, "error": 1}]}

* * *

{"reactant": "BC(=C)/C=C/C.F[C@@]1(Cl)[C@H]2CN21", "reactions_kcal_mol": [{"product": "C=C(BCC/N=C(\\F)Cl)/C=C/C", "barrier": 13, "reaction_energy": -62, "error": 1}, {"product": "B/C(=C\\CC)C[C@]12CN1[C@]2(F)Cl", "barrier": 67, "reaction_energy": -25, "error": 1, "type": "addition"}]}

* * *

{"reactant": "C=C=CC(=C)CC(=C)C", "reactions_kcal_mol": [{"product": "C#C/C=C(\\C)CC(=C)C", "barrier": 50, "reaction_energy": -1, "error": 1, "type": "[1,5] hydrogen shift"}]}

* * *

{"reactant": "O=NC(=O)C1(N=O)CN1", "reactions_kcal_mol": [{"product": "O=NC(=O)C1=NOCN1", "barrier": 27, "reaction_energy": -35, "error": 2, "type": "[1,3] shift of a group"}, {"product": "C=[NH+]/C(=N/[O-])C(=O)N=O", "barrier": 33, "reaction_energy": -7, "error": 2, "type": "ring opening"}]}

* * *

{"reactant": "[BH3-][O+]1CC1/C=C/N(C)C", "reactions_kcal_mol": [{"product": "BOC(C)/C=C/N(C)C", "barrier": 44, "reaction_energy": -59, "error": 1}]}

* * *

{"reactant": "CCO[C@@]1(C)N=C[C@@]1(C)Cl", "reactions_kcal_mol": [{"product": "CC1=NCC1(C)Cl.CC=O", "barrier": 43, "reaction_energy": 3, "error": 1, "type": "loss of acetaldehyde"}, {"product": "C#N.CCO/C(C)=C(/C)Cl", "barrier": 60, "reaction_energy": 3, "error": 1, "type": "retro-[2+2] cycloaddition"}, {"product": "C=C1C=NC1(C)OCC.Cl", "barrier": 61, "reaction_energy": 19, "error": 1, "type": "loss of hydrogen chloride"}, {"product": "C=C.C[C@]1(O)N=C[C@@]1(C)Cl", "barrier": 66, "reaction_energy": 14, "error": 1, "type": "loss of ethylene"}]}

* * *

{"reactant": "CC1=C(F)N(S)N(C)C1", "reactions_kcal_mol": [{"product": "Cc1cn(C)nc1F.S", "barrier": 18, "reaction_energy": -32, "error": 1, "type": "loss of hydrogen sulfide"}, {"product": "CN1CC(C)(S)C(F)=N1", "barrier": 25, "reaction_energy": -26, "error": 2, "type": "[1,3] shift of a group"}, {"product": "CC1=C(F)N([S-])[NH+](C)C1", "barrier": 25, "reaction_energy": 17, "error": 1, "type": "[1,3] hydrogen shift"}, {"product": "CC1=C(F)N=[SH]N(C)C1", "barrier": 47, "reaction_energy": 1, "error": 2, "type": "[1,2] shift of a group"}, {"product": "CC1CN(C)[N+]([S-])=C1F", "barrier": 49, "reaction_energy": -4, "error": 1, "type": "[1,4] hydrogen shift"}]}

* * *

{"reactant": "COC[O+]=S(C)(=O)C1=CCC1", "reactions_kcal_mol": [{"product": "C=O.C[O+]=S(C)(=O)C1=CCC1", "barrier": 58, "reaction_energy": 9, "error": 1, "type": "loss of formaldehyde"}, {"product": "COC(O)O[S+](C)C1=CCC1", "barrier": 79, "reaction_energy": -16, "error": 1}, {"product": "COC=O.C[S+](O)C1=CCC1", "barrier": 82, "reaction_energy": -32, "error": 1}, {"product": "C[O+]1CCC=C=S(C)(=O)OC1", "barrier": 90, "reaction_energy": 46, "error": 1, "type": "[1,5] shift of a group"}]}